Calculated reaction energies (electronic energies, gas phase; relative to separate molecules; products apart, ions in contact; closed-shell steps only; from a machine-learned potential)

reactant: O=C(CCO)O[O-]
product: [O-]/C(=C/CO)OO
reaction energy: 12.6 ± 0.3 kcal/mol

reactant: O=C(CCO)O[O-]
product: [O-]C1(OO)CCO1
reaction energy: 25.0 ± 0.3 kcal/mol

reactant: O=C(CCO)O[O-]
product: O=C1CCOO1.[OH-]
reaction energy: 27.6 ± 0.3 kcal/mol

---

reactant: CBC.N#CCc1cccs1
product: CBN=C(C)Cc1cccs1
reaction energy: -32.8 ± 0.8 kcal/mol

reactant: CBC.N#CCc1cccs1
product: C[BH-](C)[N+]1=CC1c1cccs1
reaction energy: 26.9 ± 0.8 kcal/mol

reactant: CBC.N#CCc1cccs1
product: CBCC(=N)Cc1cccs1
reaction energy: -8.2 ± 0.8 kcal/mol

---

reactant: C/C(Cl)=C(\Br)C(=O)O
product: CC1(Cl)OC(O)=C1Br
reaction energy: 33.8 ± 0.6 kcal/mol

reactant: C/C(Cl)=C(\Br)C(=O)O
product: CC(O)(Cl)C(Br)=C=O
reaction energy: 19.4 ± 0.6 kcal/mol

reactant: C/C(Cl)=C(\Br)C(=O)O
product: C/C(Cl)=C\Br.O=C=O
reaction energy: -10.8 ± 0.6 kcal/mol

reactant: C/C(Cl)=C(\Br)C(=O)O
product: C=C(Cl)C(Br)=C(O)O
reaction energy: 19.5 ± 0.6 kcal/mol

reactant: C/C(Cl)=C(\Br)C(=O)O
product: C[C@H](Cl)[C@]1(Br)OC1=O
reaction energy: 24.7 ± 0.6 kcal/mol

reactant: C/C(Cl)=C(\Br)C(=O)O
product: C=C=C(Br)C(=O)O.Cl
reaction energy: 28.3 ± 0.6 kcal/mol

---

reactant: C/C=C(C)/C(=C/N)SC
product: CSC1=C(C)[C@H](C)[C@H]1N
reaction energy: 10.8 ± 0.6 kcal/mol

reactant: C/C=C(C)/C(=C/N)SC
product: C.C/C=C(\C)C(=S)C=N
reaction energy: 17.8 ± 0.6 kcal/mol

reactant: C/C=C(C)/C(=C/N)SC
product: C=C/C(C)=C(\CN)SC
reaction energy: 9.2 ± 0.6 kcal/mol

reactant: C/C=C(C)/C(=C/N)SC
product: C/C=C(\C)C(C=N)SC
reaction energy: 6.2 ± 0.6 kcal/mol

reactant: C/C=C(C)/C(=C/N)SC
product: C=CC(C)=C=CN.CS
reaction energy: 41.1 ± 0.6 kcal/mol